Calculated reactions (gas phase, no zero-point energy; closed-shell steps only; machine-learned potential)

**CC(C)/C=C(\Cl)CN**
* CC(C)C=C=CN.Cl, barrier 2.92 ± 0.02 eV
* CC(C)CC1(Cl)CN1, barrier 3.60 ± 0.02 eV
* C=N.CC(C)/C=C\Cl, barrier 4.59 ± 0.02 eV

**C[C+](C)CCCO**
* CC(C)CCC=[OH+], barrier 0.47 ± 0.01 eV
* CC(C)C[CH+]CO, barrier 0.62 ± 0.01 eV
* CC1(C)CC[OH+]C1, barrier 0.84 ± 0.01 eV
* C=C.C[C+](C)CO, barrier 1.53 ± 0.01 eV